Easiest reactions found, calculated (gas phase, no zero-point energy; products apart; from a machine-learned potential, ±0.7 kcal/mol)

**C=N/C=C(\C)OC1CC1**
1. C=C(/C=N\C)OC1CC1; energy change +3 kcal/mol, barrier 41 kcal/mol
2. C1=NCCC1OC1CC1; energy change -14 kcal/mol, barrier 80 kcal/mol
**C/C(O)=C1\C(Cl)N1C**
1. CN/C(=C/Cl)C(C)=O; energy change -35 kcal/mol, barrier 26 kcal/mol
2. C=C(O)C1=CN1C.Cl; energy change +44 kcal/mol, barrier 61 kcal/mol
**C[C@H]1C(=O)N[C@@H]1Cl**
1. CC1C=NC1=O.Cl; energy change +31 kcal/mol, barrier 44 kcal/mol
2. CC=C=O.N=CCl; energy change +35 kcal/mol, barrier 52 kcal/mol
3. CCC(Cl)N=C=O; energy change -6 kcal/mol, barrier 103 kcal/mol
**O=C=C(Cl)C1=C(Cl)CC1O**
1. C=C(Cl)/C(=C/O)C(Cl)=C=O; energy change -8 kcal/mol, barrier 26 kcal/mol
2. O=CCC(Cl)=C=C(Cl)C=O; energy change -2 kcal/mol, barrier 54 kcal/mol
3. Cl.O=C=C=C1C(Cl)=CC1O; energy change +24 kcal/mol, barrier 62 kcal/mol
4. O=C1O[C@H]2CC(Cl)=C2[C@H]1Cl; energy change -17 kcal/mol, barrier 70 kcal/mol
5. O[C]/C(Cl)=C1\C(Cl)=CC1O; energy change +41 kcal/mol, barrier 75 kcal/mol
6. O=C/C(Cl)=C1\C(Cl)=CC1O; energy change -5 kcal/mol, barrier 75 kcal/mol
7. C/C(Cl)=C(\C=O)C(Cl)=C=O; energy change -15 kcal/mol, barrier 79 kcal/mol